Calculated relative energies of isomers, kcal/mol (gas phase, no zero-point energy; best shapes found; machine-learned potential, ±0.6 kcal/mol)

CC1=C(C)C(=N)CSC1 ≈ CC1=CSCC(N)=C1C < CC1=C(C)C(N)=CSC1 < CC(=N)/C(C)=C(/C)C=S < CC1=C(N)[CH-][S+]=CC1C
0, 0, 2, 15, 29

N[C@@H](CF)[C@@H](N)C(=O)CO < N[C@@H]([C@H](O)C=O)[C@@H](N)CF < N[C@@H](CF)[C@@H](N)/C(O)=C\O
0, 1, 8

C[C@@H]1C(=N)CC[C@H]1F < C[C@@H]1C(N)=CC[C@H]1F < CCC(F)CC=C=N < C[C@H]1[C@]2(F)CC[C@]12N
0, 2, 25, 38

C=C1NCCC1C < C/C=C1\CCCN1 < C=C(CC)/N=C/C < C=CNC(=C)CC < [CH-]=C[NH2+]C(=C)CC
0, 1, 11, 14, 87

CN1[SiH2]N=C(C(N)F)C1(C)C < C=NC(C)(C)/C(=N\[SiH3])C(N)F < C=NC(C)(C)/C(N[SiH3])=C(/N)F
0, 37, 41

C=C(C)[SiH2]OCC < C/C=[Si](/C)OCC < CCO[Si@@H]1C[C@H]1C < C/C=[O+]/[SiH-]C(C)C
0, 11, 12, 51

CB1CCCC1(C)O < CB1C[C@@H](C)C[C@H]1O < CCCB(C)C(C)=O < C=C(O)B(C)CCC
0, 3, 5, 10

C/C=C1/CC(Cl)=C1SBr < CC#C/C(SBr)=C(\C)Cl < C=C(Cl)C(=C=CC)SBr < C=CC1=C(SBr)C1(C)Cl
0, 4, 6, 16

NNC/C(CF)=N/O < NN/C=C(\CF)NO < ONC1(CF)CNN1 < N[NH2+]C/C(CF)=N/[O-]
0, 12, 16, 36

C=C1CC(C)CS1 < CSC1=CCCC1 < CSC1C=CCC1 < C=CCC(=C)SC < CS[C@@]12CC[C@@H]1C2 < C=C[CH-]C(=C)[SH+]C
0, 3, 6, 24, 33, 89